Calculated reaction energies (gas phase, electronic energies; relative to separate molecules; products apart, ions in contact)

Start: O=C[C@@H](S)[C@@H]([SiH3])S
1. O[C@H]1S[C@H]1[C@@H]([SiH3])S; ΔE = 8 ± 1 kcal/mol
2. O/C=C/S.[SiH3]C=S; ΔE = 36 ± 1 kcal/mol
3. O[C@@H]1S[C@H]([SiH3])[C@@H]1S; ΔE = 6 ± 1 kcal/mol
4. S[C@@H]1CO[SiH2][C@H]1S; ΔE = -33 ± 1 kcal/mol
5. O/C=C(/S)C([SiH3])S; ΔE = 6 ± 1 kcal/mol
6. O=C/C=C(\[SiH3])S.S; ΔE = 14 ± 1 kcal/mol
7. O=CC=[SH+].[SiH3]C[S-]; ΔE = 51 ± 2 kcal/mol
8. O=CC=S.[SiH3]CS; ΔE = 26 ± 1 kcal/mol

---

Start: CPCC(CO)/C(C)=C(/C)O
1. C=O.CPC/C=C(/C)C(C)O; ΔE = 22 ± 1 kcal/mol
2. CC(=O)/C(C)=C/CO.CPC; ΔE = 9 ± 1 kcal/mol
3. CPC[C@@H](CO)[C@@H](C)C(C)=O; ΔE = -10 ± 1 kcal/mol
4. CC(=O)/C(C)=C\CO.CPC; ΔE = 9 ± 1 kcal/mol
5. CO.CPC/C=C(/C)C(C)=O; ΔE = 13 ± 1 kcal/mol
6. C[C@@H]1[C@H](CO)CP(C)[C@]1(C)O; ΔE = -18 ± 1 kcal/mol
7. CPC[C@@H]1CO[C@]1(C)[C@@H](C)O; ΔE = 7 ± 1 kcal/mol
8. C[C@@H]1[C@@H](CO)CP(C)[C@]1(C)O; ΔE = -19 ± 1 kcal/mol
9. C=O.CPCC/C(C)=C(/C)O; ΔE = 20 ± 1 kcal/mol

---

Start: C#C[SiH2]C.CP1C2CN21
1. C#C[Si@@H](C)N1C[C@@H]1PC; ΔE = -47 ± 1 kcal/mol
2. C[SiH2]/C=C\C12CN1P2C; ΔE = -37 ± 1 kcal/mol

---

Start: C=C1NC1=O.OCC(=S)C=S
1. O=C1N=C1CC(S)(C=S)CO; ΔE = -29 ± 1 kcal/mol

---

Start: CCC(C)(C)C(O)SCO
1. C=O.CCC(C)(C)C(O)S; ΔE = 21 ± 1 kcal/mol
2. CCC(C)(C)C=O.OCS; ΔE = 14 ± 1 kcal/mol
3. CCC(C)C.O=CSCO; ΔE = 9 ± 1 kcal/mol
4. CC[C@@]1(C)CCS[C@H]1O.O; ΔE = -5 ± 1 kcal/mol

---

Start: [SiH3]C1=CCCC=N1
1. [SiH3]C1=NC=CCC1; ΔE = 2 ± 1 kcal/mol
2. [SiH3]C1=NCCC=C1; ΔE = 3 ± 1 kcal/mol
3. [SiH3]C1=N[C@@H]2C[C@@H]2C1; ΔE = 10 ± 1 kcal/mol
4. [SiH3]C1=NC[C@@H]2C[C@H]12; ΔE = 9 ± 1 kcal/mol